[1,5] hydrogen shift, calculated (gas phase, electronic energies; machine-learned potential)

(barrier, reaction energy; kcal/mol)
C/N=C1/CC1=S>>C=NC1=C(S)C1  29.7 ± 0.5  6.1 ± 0.5
O=N/C(CO)=N\NSS>>OCC(=N/O)/N=N/SS  6.6 ± 2.1  -12.4 ± 2.1
C=C(CC)C(=O)C(=C=N)N=O>>C=C(CC)/C(O)=C(/C#N)N=O  22.1 ± 0.8  -17.4 ± 0.8
C/N=C1/CCC(O)C1=S>>C=NC1=C(S)C(O)CC1  27.1 ± 0.6  -0.4 ± 0.6
CC/C(=C/O)C1=NC1>>CC/C(C=O)=C1\CN1  18.3 ± 0.6  1.0 ± 0.6